Loss of acetaldehyde: 6 computed examples (gas phase, electronic energies; products apart; closed-shell steps only; ±0.5 kcal/mol)

reaction energy in kcal/mol
C=C=CC(Cl)OCC>>C=C/C=C/Cl.CC=O  -6
C=C1C(F)=C(C)[C@]1(C)[C@H](C)O>>C=C1C(F)=C(C)C1C.CC=O  16
CC(C)CCCO>>CC(C)C.CC=O  9
C=COC(F)CCl>>CC=O.F/C=C\Cl  15
CSCC(=O)C#CC(C)O>>C#CC(=O)CSC.CC=O  16
COCC(CO)COC(C)=O>>CC=O.COCC(C=O)CO  30